Calculated reactions (gas phase, no zero-point energy; relative to separate molecules; closed-shell steps only; from a machine-learned potential)

reactant: CNOCC1=C(N)OOC1
product: CNOCC(C=O)C(N)=O
barrier: 17 ± 2 kcal/mol

reactant: CNOCC1=C(N)OOC1
product: CNOCC1(C(N)=O)CO1
barrier: 21 ± 2 kcal/mol

reactant: CNOCC1=C(N)OOC1
product: C=N.NC1=C(CO)COO1
barrier: 60 ± 1 kcal/mol

reactant: C=C/C(C=C=S)=C/O
product: C=C/C(C=O)=C/C=S
barrier: 30 ± 2 kcal/mol

reactant: C=C/C(C=C=S)=C/O
product: C=Cc1coc(S)c1
barrier: 34 ± 1 kcal/mol

reactant: C=C/C(C=C=S)=C/O
product: C=CC1(C=O)CC1=S
barrier: 38 ± 1 kcal/mol

reactant: N#C/N=C(\Cl)C1CN1
product: C=[NH+][CH-]/C(Cl)=N/C#N
barrier: 39 ± 1 kcal/mol

reactant: N#C/N=C(\Cl)C1CN1
product: Cl.N#CN=C=C1CN1
barrier: 73 ± 1 kcal/mol

reactant: N#C/N=C(\Cl)C1CN1
product: N#CN/C(Cl)=C1\CN1
barrier: 77 ± 1 kcal/mol

reactant: C=C1OC=CC1O
product: C[C@]12OC=C[C@H]1O2
barrier: 58 ± 1 kcal/mol

reactant: C=C1OC=CC1O
product: C=C1[C@H](C=O)[C@@H]1O
barrier: 69 ± 1 kcal/mol

reactant: C=C1OC=CC1O
product: C=CO/C=C\C=O
barrier: 74 ± 1 kcal/mol

reactant: C=C1OC=CC1O
product: C=C(O)/C=C\C=O
barrier: 78 ± 1 kcal/mol

reactant: C=C1OC=CC1O
product: C=C/C(O)=C\C=O
barrier: 81 ± 1 kcal/mol

reactant: C=C1OC=CC1O
product: C=C1OC[C@H]2O[C@@H]12
barrier: 81 ± 1 kcal/mol

reactant: C=C1OC=CC1O
product: C=C1C=C=CO1.O
barrier: 85 ± 1 kcal/mol

reactant: C=C1OC=CC1O
product: C=C=C(O)CC=O
barrier: 86 ± 1 kcal/mol

reactant: CCC1(CN)NCON1
product: C=N.CC/C(CN)=[NH+]/[O-]
barrier: 40 ± 1 kcal/mol

reactant: CCC1(CN)NCON1
product: C=O.CCC(=N)NCN
barrier: 68 ± 1 kcal/mol

reactant: CCC1(CN)NCON1
product: C=NC(CC)(CN)NO
barrier: 69 ± 1 kcal/mol

reactant: O=c1o[nH]cc1F.OC1=C[C]SC1
product: O=c1on(C2C=C(O)CS2)cc1F
barrier: -4 ± 1 kcal/mol

reactant: O=c1o[nH]cc1F.OC1=C[C]SC1
product: OC1(OC2=C[C]SC2)ONC=C1F
barrier: 27 ± 1 kcal/mol

reactant: O=c1o[nH]cc1F.OC1=C[C]SC1
product: OC1=CS[C]C1.Oc1oncc1F
barrier: 31 ± 1 kcal/mol

reactant: CNOC(=O)C12C=C1N2
product: CNOC([O-])=C=CC#[NH+]
barrier: 33 ± 1 kcal/mol

reactant: CNOC(=O)C12C=C1N2
product: C=N.O=C(O)C12C=C1N2
barrier: 41 ± 1 kcal/mol

reactant: CCOC(=O)C(C)(C)F
product: C=C.CC(C)(F)C(=O)O
barrier: 54 ± 1 kcal/mol

reactant: CCOC(=O)C(C)(C)F
product: C=C(C)C(=O)OCC.F
barrier: 61 ± 1 kcal/mol

reactant: CCOC(=O)C(C)(C)F
product: CCO[C@]1(O)C[C@]1(C)F
barrier: 85 ± 1 kcal/mol

reactant: CCOC(=O)C(C)(C)F
product: C=O.CC(=O)C(C)(C)F
barrier: 96 ± 1 kcal/mol

reactant: CCOC(=O)C(C)(C)F
product: CCOC(C)(C)F.[C-]#[O+]
barrier: 102 ± 1 kcal/mol

reactant: CCOC(=O)C(C)(C)F
product: CC(C)(F)[C]O.CC=O
barrier: 103 ± 1 kcal/mol

reactant: CC#CC(=O)OC(C)N
product: CC#CC(=O)O.CC=N
barrier: 22 ± 1 kcal/mol

reactant: CC#CC(=O)OC(C)N
product: CC(N)=O.CC=C=C=O
barrier: 55 ± 1 kcal/mol

reactant: C[C@H]1CC[C@@H](S)S1
product: CC(S)CCC=S
barrier: 43 ± 1 kcal/mol

reactant: C[C@H]1CC[C@@H](S)S1
product: CCC(C)SC=S
barrier: 81 ± 1 kcal/mol

reactant: C=C1NCC1(CC)OC
product: C=O.CCC1=C(C)NC1
barrier: 56 ± 1 kcal/mol

reactant: CC(=C=S)CCl.OCC1=C(PS)OO1
product: CC(CCl)C(=S)OCC1=C(PS)OO1
barrier: 45 ± 1 kcal/mol